Computed reactions, easiest found (gas phase, electronic energies; reactants and products apart; closed-shell steps only; from a machine-learned potential)

{"reactant": "CCC#C[C@@]1(C)C[C@@]1(C)S", "reactions_kcal_mol": [{"product": "CCC=C=C(C)CC(C)=S", "barrier": 26, "reaction_energy": -11, "error": 1}, {"product": "CCC#C/C(C)=C(/C)CS", "barrier": 54, "reaction_energy": -12, "error": 2}, {"product": "CCC#CC(C)(C)C(C)=S", "barrier": 60, "reaction_energy": -10, "error": 1}, {"product": "C=C1CC1(C)C#CCC.S", "barrier": 82, "reaction_energy": 32, "error": 1, "type": "loss of hydrogen sulfide"}, {"product": "CCC#CC1(C)C=C1C.S", "barrier": 83, "reaction_energy": 42, "error": 2, "type": "loss of hydrogen sulfide"}]}
{"reactant": "COC1C=C([O-])C([N+](=O)[O-])=CC1=O", "reactions_kcal_mol": [{"product": "COC1C=C(ON=O)C([O-])=CC1=O", "barrier": 51, "reaction_energy": -16, "error": 1}]}
{"reactant": "N#COC(S)S.OC1(F)BCO1", "reactions_kcal_mol": [{"product": "N#CCOC(O)(F)BOC(S)S", "barrier": 33, "reaction_energy": -76, "error": 1}]}
{"reactant": "CCP(N)NC.OCN1CC1S", "reactions_kcal_mol": [{"product": "CCP(NC)NC(S)N(C)CO", "barrier": 80, "reaction_energy": -26, "error": 1}]}
{"reactant": "O/N=C\\C(Cl)=C\\C1=CC(F)C1", "reactions_kcal_mol": [{"product": "C=C(/C=C(Cl)/C=N\\O)/C=C/F", "barrier": 32, "reaction_energy": -2, "error": 1, "type": "ring opening"}, {"product": "O=N/C=C(/Cl)CC1=CC(F)C1", "barrier": 39, "reaction_energy": 16, "error": 1, "type": "[1,5] hydrogen shift"}, {"product": "ON[C]/C(Cl)=C/C1=CC(F)C1", "barrier": 78, "reaction_energy": 35, "error": 1, "type": "[1,2] hydrogen shift"}, {"product": "O/N=C\\C(Cl)/C=C1\\C=C(F)C1", "barrier": 86, "reaction_energy": 4, "error": 1, "type": "[1,5] hydrogen shift"}]}
{"reactant": "C=C=C[C@@H]1C(=O)C[C@H]1O", "reactions_kcal_mol": [{"product": "C=C=CC(C=O)C(=C)O", "barrier": 36, "reaction_energy": 0, "error": 1}, {"product": "CC1=CC1C(=O)CC=O", "barrier": 63, "reaction_energy": 2, "error": 1}, {"product": "C=C1C[C@]12C(=O)C[C@H]2O", "barrier": 69, "reaction_energy": 5, "error": 1}, {"product": "C=C=C/C=C\\CC(=O)O", "barrier": 72, "reaction_energy": -24, "error": 1}, {"product": "C=C=CCC(O)C=C=O", "barrier": 78, "reaction_energy": 2, "error": 1}, {"product": "C=C=CC(C=O)C(C)=O", "barrier": 80, "reaction_energy": -11, "error": 1}]}
{"reactant": "C[C@@H]1C[C@@H]1[C@@H](O)CN", "reactions_kcal_mol": [{"product": "CC(C)CC(=O)CN", "barrier": 72, "reaction_energy": -22, "error": 1}, {"product": "CN.C[C@@H]1C[C@@H]1C=O", "barrier": 96, "reaction_energy": 14, "error": 1, "type": "loss of methylamine"}]}
{"reactant": "CC/C(C)=C1\\CC(=S)OC1N", "reactions_kcal_mol": [{"product": "CC/C(C)=C1\\C=C(S)OC1N", "barrier": 62, "reaction_energy": 8, "error": 1, "type": "[1,3] hydrogen shift"}, {"product": "CC/C(C)=C(\\C=C=S)C(N)O", "barrier": 82, "reaction_energy": 28, "error": 1}, {"product": "CC/C(C)=C\\CC(=S)OC=N", "barrier": 103, "reaction_energy": 19, "error": 1}]}